Calculated reaction path (electronic energies, gas phase; ±0.7 kcal/mol)

CC/C=C/C(C)(N)CC=O → C=CO.CC/C=C/C(C)=N

25
reactant, positions in Å
C 2.409 2.309 -0.898
C 1.706 1.190 -1.665
C 1.120 0.169 -0.741
C -0.185 -0.069 -0.618
C -0.818 -1.066 0.321
C -1.537 -2.140 -0.490
N 0.201 -1.722 1.127
C -1.872 -0.321 1.191
C -1.223 0.794 1.958
O -0.698 0.641 3.038
H 1.698 2.848 -0.272
H 3.185 1.905 -0.247
H 2.875 3.019 -1.578
H 2.427 0.703 -2.326
H 0.922 1.606 -2.299
H 1.812 -0.399 -0.130
H -0.885 0.490 -1.236
H -2.051 -2.837 0.173
H -0.810 -2.692 -1.083
H -2.274 -1.696 -1.158
H -0.224 -2.474 1.655
H 0.583 -1.080 1.814
H -2.656 0.084 0.549
H -2.309 -1.031 1.894
H -1.199 1.782 1.468

25
transition state, 35 kcal/mol above the reactant
C 2.474 2.327 -0.559
C 1.834 1.259 -1.443
C 1.245 0.155 -0.627
C 0.002 -0.320 -0.779
C -0.542 -1.384 0.056
C -1.496 -2.358 -0.558
N 0.050 -1.654 1.199
C -2.338 0.071 1.168
C -1.282 0.846 1.581
O -0.347 0.485 2.381
H 1.746 2.744 0.136
H 3.288 1.902 0.029
H 2.881 3.136 -1.162
H 2.596 0.845 -2.109
H 1.062 1.698 -2.076
H 1.876 -0.279 0.142
H -0.648 0.066 -1.553
H -2.058 -2.896 0.201
H -0.926 -3.078 -1.150
H -2.189 -1.850 -1.223
H -0.369 -2.421 1.705
H 0.156 -0.743 1.828
H -3.074 0.493 0.497
H -2.573 -0.863 1.659
H -1.173 1.826 1.100

25
product, 12 kcal/mol relative to the reactant
C 1.302 2.400 -1.039
C 1.362 1.040 -1.732
C 0.935 -0.052 -0.809
C -0.071 -0.899 -1.047
C -0.492 -1.949 -0.106
C -1.254 -3.097 -0.702
N -0.217 -1.845 1.142
C -1.417 1.399 1.803
C -0.231 1.450 2.414
O 0.674 0.454 2.513
H 0.289 2.619 -0.706
H 1.945 2.410 -0.158
H 1.631 3.193 -1.710
H 2.387 0.849 -2.057
H 0.735 1.037 -2.625
H 1.475 -0.137 0.129
H -0.606 -0.850 -1.990
H -1.528 -3.829 0.053
H -0.657 -3.582 -1.474
H -2.161 -2.728 -1.184
H -0.551 -2.656 1.657
H 0.340 -0.349 2.055
H -2.044 2.276 1.801
H -1.768 0.502 1.316
H 0.115 2.353 2.900

Bond lengths, start to saddle to product (Å; atoms in order): C5–C8 1.56, 2.56, 3.96; N7–H22 1.01, 1.11, 1.84; O10–H22 2.47, 1.44, 0.98